Calculated reactions, lowest barriers found (gas phase, no zero-point energy; products apart; from a machine-learned potential, ±0.6 kcal/mol)

# COCC#COC(=S)Br

| product | reaction energy (kcal/mol) | barrier (kcal/mol) | kind |
|---|---|---|---|
| C=C=COC(=S)Br.C=O | -3.0 | 42.9 | loss of formaldehyde |
| COCC#CBr.O=C=S | -30.8 | 51.9 |  |
| COC=C=C1OC1(S)Br | 10.4 | 52.6 |  |